Computed reactions, easiest found (gas phase, electronic energies; products apart; machine-learned potential, ±0.02 eV)

{
  "reactant": "CN[C@@H](N)[C@@H](C)SC",
  "reactions_ev": [
    {
      "product": "CN.CSC(C)C=N",
      "reaction_energy": 0.79,
      "barrier": 2.3,
      "type": "loss of methylamine"
    },
    {
      "product": "CN/C=C(\\C)SC.N",
      "reaction_energy": 0.59,
      "barrier": 2.89,
      "type": "loss of ammonia"
    },
    {
      "product": "CCSC.CNC=N",
      "reaction_energy": 0.44,
      "barrier": 4.3
    },
    {
      "product": "CN[C@H](C)[C@H](N)SC",
      "reaction_energy": 0.08,
      "barrier": 5.0
    }
  ]
}